Hydrogen transfer between molecules: 8 computed examples (gas phase, no zero-point energy; relative to the pair in contact; products in contact)

reaction energy, barrier in kJ/mol
C[O-].S=C=NCc1cccs1>>CO.S=[C-]/N=C/c1cccs1  -43 ± 3  2 ± 3
C[O-].S=C=NCC1CCC1>>CO.S=[C-]/N=C/C1CCC1  -9 ± 3  7 ± 3
O=N[O-].S=C=NCS>>O=NO.S=C=NC[S-]  -6 ± 2  8 ± 2
Cc1ccc(CN=C=S)cc1.[CH2-]C#N>>CC#N.Cc1ccc(/C=N\[C-]=S)cc1  -49 ± 4  26 ± 4
C[O-].S=C=NCc1ccc(Cl)cc1>>CO.S=C=NCc1[c-]cc(Cl)cc1  25 ± 4  29 ± 4
C[C+](C)C.FC(F)CN=C=S>>C=C(C)C.FC(F)CNC#[S+]  2 ± 3  29 ± 3
C[O-].S=C=NCC1CCC1>>CO.S=C=NC[C-]1CCC1  55 ± 3  57 ± 3
CN=C=S.[NH4+]>>CN=C=[SH+].N  75 ± 2  84 ± 2